Computed reactions and their energies (gas phase, electronic energies; reactants and products apart; from a machine-learned potential, ±3 kJ/mol)

From CC(=O)O.CC(=O)OCN(C)C
  C=C(OCN(C)C)OC(C)(O)O   ΔE +136 kJ/mol  (addition)
  C=C(O)OC(C)(O)OCN(C)C   ΔE +122 kJ/mol  (addition)
  CC(C)=O.CN(C)COC(=O)O   ΔE +32 kJ/mol

* * *

From CC(=O)O.CC(=O)OCOC(F)(F)F
  CC(=O)OC(C)=O.OCOC(F)(F)F   ΔE +47 kJ/mol
  C=C(O)OC(C)(O)OCOC(F)(F)F   ΔE +125 kJ/mol  (addition)

* * *

From CC(=O)OCB(O)O.N
  CC(N)=O.OCB(O)O   ΔE +15 kJ/mol
  CC(N)(O)OCB(O)O   ΔE +22 kJ/mol  (addition)

* * *

From COC(=O)CCC#N.N
  CO.N#CCCC(N)=O   ΔE +16 kJ/mol
  COC(N)(O)CCC#N   ΔE +20 kJ/mol  (addition)
  COC(=O)CCC(=N)N   ΔE -44 kJ/mol  (addition)

* * *

From CCCOC(C)=O.N
  CCCOC(C)(N)O   ΔE +20 kJ/mol  (addition)
  C.CCCOC(N)=O   ΔE -30 kJ/mol

* * *

From CC#CCOC(C)=O.N
  CC#CCOC(C)(N)O   ΔE +19 kJ/mol  (addition)
  C/C=C1\COC(C)(N)O1   ΔE -88 kJ/mol